Easiest reactions found, calculated (gas phase, no zero-point energy; relative to separate molecules; products apart, ions in contact; closed-shell steps only; from a machine-learned potential)

C=N/N=C(/C)CCCl

| product | barrier (eV) | reaction energy (eV) |
|---|---|---|
| C/N=N\C(C)=C/CCl | 2.45 ± 0.02 | 0.72 ± 0.02 |
| C/N=N/C(C)=C\CCl | 2.87 ± 0.09 | 0.27 ± 0.02 |
| C=NNC(=C)CCCl | 2.88 ± 0.02 | 0.34 ± 0.02 |
| C=C(CCCl)/N=N/C | 4.19 ± 0.02 | 0.34 ± 0.02 |

CC[C@]1(N)OCC[C@H]1[SiH2]O

| product | barrier (eV) | reaction energy (eV) |
|---|---|---|
| CCC(=N)C(CCO)[SiH2]O | 2.26 ± 0.03 | 0.42 ± 0.03 |
| C/C=C(/N)C(CCO)[SiH2]O | 2.66 ± 0.03 | 0.69 ± 0.03 |
| CC/C(N)=C(/CCO)[SiH2]O | 2.75 ± 0.03 | 0.42 ± 0.03 |
| CCC1(N)CCCO1.O=[SiH2] | 3.53 ± 0.03 | 2.06 ± 0.03 |
| CCC(=N)OCCC[SiH2]O | 3.87 ± 0.03 | 0.33 ± 0.03 |

CN=C=CC1CC=NNC1

| product | barrier (eV) | reaction energy (eV) |
|---|---|---|
| C/N=C1/C[C@H]2CN=N[C@@H]1C2 | 2.34 ± 0.03 | -0.65 ± 0.03 |
| C=CN1NCC=C/C1=N\C | 2.35 ± 0.04 | -0.14 ± 0.03 |

CCSC(O)=C=C(Cl)N=O

| product | barrier (eV) | reaction energy (eV) |
|---|---|---|
| CCSc1c(Cl)noc1O | 0.97 ± 0.03 | -2.73 ± 0.03 |
| CCSC(=O)/C=C(\Cl)N=O | 1.38 ± 0.03 | -1.40 ± 0.03 |
| C=C.O=N/C(Cl)=C/C(O)=S | 1.60 ± 0.03 | -0.14 ± 0.03 |

CN/C(CCN)=C(/C)CN

| product | barrier (eV) | reaction energy (eV) |
|---|---|---|
| C=C(C)/C(CCN)=N/C.N | 1.62 ± 0.03 | 0.29 ± 0.03 |
| C/N=C(CCN)/C(C)=C\N.[H][H] | 2.59 ± 0.03 | 0.86 ± 0.03 |
| CN[C@H](CCN)[C@]1(C)CN1 | 3.64 ± 0.03 | 0.54 ± 0.03 |

S=N[C@@]12C[C@@H]1C2.SC1OCO1

| product | barrier (eV) | reaction energy (eV) |
|---|---|---|
| S=[NH+][C@@]12C[C@@H]1C2.[S-]C1OCO1 | 0.68 ± 0.09 | 0.59 ± 0.09 |
| SN(SC1OCO1)[C@@]12C[C@@H]1C2 | 1.34 ± 0.09 | -0.59 ± 0.09 |